Lowest calculated barriers found (gas phase, electronic energies; products apart; closed-shell steps only; ±0.8 kcal/mol)

# COCC(N)(C#N)C(F)(F)F

| product | barrier (kcal/mol) | reaction energy (kcal/mol) | kind |
|---|---|---|---|
| CNC(C#N)(CO)C(F)(F)F | 78.5 | -4.4 |  |
| N=C1COCC1(N)C(F)(F)F | 94.0 | -7.1 |  |
| COC(N)(C#N)CC(F)(F)F | 95.7 | -6.8 |  |
| C.N#CC(N)(C=O)C(F)(F)F | 106.0 | 2.2 | loss of methane |
| COC.N#CC(=N)C(F)(F)F | 110.6 | 26.6 |  |
| COCC(=N)C#N.FC(F)F | 113.0 | 17.0 |  |

---

# CC(N)(C#N)CC(=O)O

| product | barrier (kcal/mol) | reaction energy (kcal/mol) | kind |
|---|---|---|---|
| C=C(O)O.CC(=N)C#N | 53.2 | 46.2 |  |
| CC1(N)CC(=O)OC1=N | 64.8 | 1.9 |  |
| CC(N)(C#N)C=C=O.O | 82.0 | 41.0 | loss of water |